Computed reactions, easiest found (gas phase, electronic energies; relative to separate molecules; products apart, ions in contact; closed-shell steps only; machine-learned potential)

C=C[C@H]1CO[C@H]1C
* C=COC/C=C\C, Ea = 47.4 ± 0.3 kcal/mol, energy change -1.7 ± 0.3 kcal/mol
* C=COC/C=C/C, Ea = 52.9 ± 0.3 kcal/mol, energy change -3.1 ± 0.3 kcal/mol
* C=CC=C.CC=O, Ea = 59.8 ± 0.3 kcal/mol, energy change 1.4 ± 0.3 kcal/mol  (retro-[2+2] cycloaddition)
* C=C/C=C\C.C=O, Ea = 61.6 ± 0.3 kcal/mol, energy change 8.3 ± 0.3 kcal/mol  (retro-[2+2] cycloaddition)
* C=CC(=C)C(C)O, Ea = 87.0 ± 0.3 kcal/mol, energy change -12.3 ± 0.3 kcal/mol

CC(C)=C(S)Cl.CC(P)CCN
* CC(C)=C(S)NCCC(C)P.Cl, Ea = 40.7 ± 0.8 kcal/mol, energy change -4.1 ± 0.8 kcal/mol

O=C[C@H](O)[C@@H]1CO1
* [CH2-]/[O+]=C\C(O)C=O, Ea = 55.7 ± 0.3 kcal/mol, energy change 44.6 ± 0.3 kcal/mol  (ring opening)
* O=C/C(O)=C\CO, Ea = 57.0 ± 0.3 kcal/mol, energy change -18.4 ± 0.3 kcal/mol
* CC(=O)C(O)C=O, Ea = 59.0 ± 2.0 kcal/mol, energy change -30.0 ± 0.3 kcal/mol
* O=CCC(O)C=O, Ea = 61.5 ± 2.0 kcal/mol, energy change -24.1 ± 0.3 kcal/mol
* O=CC1CO1.[C-]#[O+].[H][H], Ea = 66.3 ± 0.4 kcal/mol, energy change 26.9 ± 0.3 kcal/mol
* O=CCO/C=C\O, Ea = 70.9 ± 0.3 kcal/mol, energy change -3.1 ± 0.3 kcal/mol
* O/C=C(/O)C1CO1, Ea = 72.7 ± 0.3 kcal/mol, energy change 6.2 ± 0.3 kcal/mol  ([1,3] hydrogen shift)

C=CC1CCCS/C1=C(\C)N
* C=CC[C@H](C=C)C(=S)[C@@H](C)N, Ea = 66.1 ± 0.8 kcal/mol, energy change 22.8 ± 0.8 kcal/mol
* C=C(N)[C@]12SCCC[C@H]1[C@H]2C, Ea = 67.3 ± 0.8 kcal/mol, energy change 8.4 ± 0.8 kcal/mol
* C/C=C1/CCCSC1C(C)=N, Ea = 68.0 ± 0.8 kcal/mol, energy change -5.1 ± 0.8 kcal/mol
* C#C.CC(N)C1=CCCCS1, Ea = 74.8 ± 0.8 kcal/mol, energy change 42.1 ± 0.8 kcal/mol  (loss of acetylene)
* C=CC1CCCS/C1=C(\[CH2-])[NH3+], Ea = 79.0 ± 0.8 kcal/mol, energy change 61.2 ± 0.8 kcal/mol  ([1,3] hydrogen shift)
* C=C.C=C(N)C1=CCCCS1, Ea = 94.4 ± 0.8 kcal/mol, energy change 23.9 ± 0.8 kcal/mol  (loss of ethylene)

C#CC(C)C=N.O=C1NC1O
* C=C(OC1=N[C@H]1O)[C@@H](C)C=N, Ea = 33.7 ± 0.8 kcal/mol, energy change -24.4 ± 0.8 kcal/mol  (addition)
* C=C([C@H](C)C=N)[C@@]1(O)NC1=O, Ea = 75.8 ± 2.1 kcal/mol, energy change -40.1 ± 0.8 kcal/mol  (addition)

CC(O)C=C=CC(=O)CC=O
* C=C(O)C=C=CC(C)O.[C-]#[O+], Ea = 44.0 ± 0.4 kcal/mol, energy change 9.0 ± 0.4 kcal/mol  (loss of carbon monoxide)
* C#CCC(=O)CC=O.CC=O, Ea = 46.5 ± 0.5 kcal/mol, energy change 18.4 ± 0.4 kcal/mol  (loss of acetaldehyde)
* CC1(O)C=C1/C=C(\O)CC=O, Ea = 56.4 ± 0.5 kcal/mol, energy change 19.4 ± 0.5 kcal/mol
* C#CCC(=O)CC=O.C=CO, Ea = 61.1 ± 0.4 kcal/mol, energy change 27.7 ± 0.4 kcal/mol
* CC(O)/C=C1/CC(=O)C=CO1, Ea = 67.0 ± 0.5 kcal/mol, energy change -21.8 ± 0.5 kcal/mol

CNC(C)C(C)(C)Br
* CC1[NH+](C)C1(C)C.[Br-], Ea = 43.7 ± 0.6 kcal/mol, energy change 10.5 ± 0.6 kcal/mol  (loss of bromide)
* Br.C=C(C)C(C)NC, Ea = 47.0 ± 0.6 kcal/mol, energy change 22.6 ± 0.6 kcal/mol  (loss of hydrogen bromide)
* Br.CNC(C)=C(C)C, Ea = 47.6 ± 0.6 kcal/mol, energy change 20.0 ± 0.6 kcal/mol  (loss of hydrogen bromide)
* C/C=N/C.CC(C)Br, Ea = 101.8 ± 0.6 kcal/mol, energy change 16.2 ± 0.6 kcal/mol

O=C(/C=C\F)/C([SiH3])=N/O
* N#CC(=O)/C=C\F.O[SiH3], Ea = 31.5 ± 0.6 kcal/mol, energy change -43.3 ± 0.6 kcal/mol
* O=NC([SiH3])C(=O)/C=C\F, Ea = 65.9 ± 0.6 kcal/mol, energy change 17.2 ± 0.6 kcal/mol  ([1,3] hydrogen shift)
* O/N=C(\[SiH3])C(O)=C=CF, Ea = 68.2 ± 0.6 kcal/mol, energy change 22.8 ± 0.6 kcal/mol  ([1,3] hydrogen shift)
* O/N=C1\[SiH2]OC1/C=C\F, Ea = 70.1 ± 0.6 kcal/mol, energy change -10.1 ± 0.6 kcal/mol
* O=N/C([SiH3])=C(O)\C=C/F, Ea = 82.0 ± 0.7 kcal/mol, energy change 13.4 ± 0.7 kcal/mol  ([1,5] hydrogen shift)

C=CC(=O)CNCN
* O=C1CCNCNC1, Ea = 48.1 ± 0.6 kcal/mol, energy change -11.4 ± 0.6 kcal/mol
* C=CC(=O)CN=C.N, Ea = 52.9 ± 0.6 kcal/mol, energy change 14.5 ± 0.6 kcal/mol  (loss of ammonia)
* C=CC(=O)CN.C=N, Ea = 58.0 ± 0.6 kcal/mol, energy change 18.9 ± 0.6 kcal/mol
* C=NCN.CC=C=O, Ea = 62.2 ± 0.6 kcal/mol, energy change 24.9 ± 0.6 kcal/mol
* C=C/C(O)=C\NCN, Ea = 66.9 ± 0.6 kcal/mol, energy change 9.0 ± 0.6 kcal/mol  ([1,3] hydrogen shift)
* NC1CCC(=O)CN1, Ea = 83.2 ± 0.6 kcal/mol, energy change -20.7 ± 0.6 kcal/mol
* C=CC=O.C=N.C=N, Ea = 86.1 ± 0.6 kcal/mol, energy change 45.7 ± 0.6 kcal/mol

CO/C([O-])=C/[SiH3]
* [O-]/C(=C\[SiH3])CO, Ea = 67.2 ± 0.4 kcal/mol, energy change -3.1 ± 0.4 kcal/mol
* [CH2-][OH+]/C([O-])=C/[SiH3], Ea = 83.7 ± 0.5 kcal/mol, energy change 69.0 ± 0.4 kcal/mol  ([1,2] hydrogen shift)

CNC(C)NO.COC(O)SF
* CN[C@H](CS[C@H](O)OC)NO.F, Ea = 76.5 ± 0.9 kcal/mol, energy change -23.2 ± 0.8 kcal/mol

NOC(Br)CCl.[SiH3]P1CCC1
* O=CCCl.[Br-].[NH2+]=P1([SiH3])CCC1, Ea = 39.5 ± 0.8 kcal/mol, energy change -56.3 ± 0.8 kcal/mol  (loss of bromide)